Calculated reactions, lowest barriers found (electronic energies, gas phase; reactants and products apart; closed-shell steps only)

{"reactant": "CC(=O)Cc1ccc(Cl)o1", "reactions_kcal_mol": [{"product": "C/C(O)=C\\c1ccc(Cl)o1", "barrier": 63.0, "reaction_energy": 7.4, "error": 0.7, "type": "[1,3] hydrogen shift"}, {"product": "O=C1CC2(C=CC(Cl)O2)C1", "barrier": 66.2, "reaction_energy": 16.9, "error": 0.7}, {"product": "CC1=C[C@H]2OC(Cl)=C[C@H]2O1", "barrier": 67.8, "reaction_energy": 11.9, "error": 0.7}, {"product": "C=C(O)Cc1ccc(Cl)o1", "barrier": 69.6, "reaction_energy": 11.1, "error": 0.7, "type": "[1,3] hydrogen shift"}, {"product": "C=C1CC=C(Cl)O1.C=C=O", "barrier": 72.7, "reaction_energy": 43.4, "error": 0.7, "type": "loss of ketene"}, {"product": "C=C1CC2=CCC(Cl)(O1)O2", "barrier": 97.6, "reaction_energy": 46.0, "error": 0.7}]}

{"reactant": "NN=C=C=C=NC1(CS)CC1", "reactions_kcal_mol": [{"product": "NN=C=CC1=NC2(CC2)CS1", "barrier": 36.9, "reaction_energy": -38.5, "error": 0.8}, {"product": "N/N=C1/C#CN=C(CS)CC1", "barrier": 58.1, "reaction_energy": -9.5, "error": 2.2, "type": "[1,5] shift of a group"}, {"product": "N/N=C1\\C#CN=C(CS)CC1", "barrier": 62.4, "reaction_energy": -15.7, "error": 2.1, "type": "[1,5] shift of a group"}, {"product": "N=NC#C/C=N\\C1(CS)CC1", "barrier": 66.9, "reaction_energy": 8.5, "error": 0.8, "type": "[1,5] hydrogen shift"}, {"product": "N#CC1=C(CS)CC/C1=N\\N", "barrier": 68.7, "reaction_energy": -77.2, "error": 0.8}]}

{"reactant": "[N-]=[N+]=Nc1ccc(C(F)(F)F)o1", "reactions_kcal_mol": [{"product": "N#C/C=C\\C(=O)C(F)(F)F.N#N", "barrier": 27.9, "reaction_energy": -46.4, "error": 0.9, "type": "loss of nitrogen"}, {"product": "[N-]=[N+]=NC1(F)C=CC(=C(F)F)O1", "barrier": 76.9, "reaction_energy": 24.6, "error": 0.9, "type": "[1,5] shift of a group"}]}

{"reactant": "C[Si](C)(C)c1ccc(C#N)o1", "reactions_kcal_mol": [{"product": "C[Si]1(C)C[C@]12C=C[C@H](C#N)O2", "barrier": 82.2, "reaction_energy": 46.3, "error": 0.8}, {"product": "C[Si]1(C)CC2(C#N)C=C[CH-][O+]21", "barrier": 130.2, "reaction_energy": 70.8, "error": 0.8}]}

{"reactant": "CC(=O)COC(=O)Cc1ccc(C)cc1", "reactions_kcal_mol": [{"product": "C/C(O)=C\\OC(=O)Cc1ccc(C)cc1", "barrier": 69.3, "reaction_energy": 12.1, "error": 0.6, "type": "[1,3] hydrogen shift"}]}

{"reactant": "C#N.COC(=O)CS(C)=O", "reactions_kcal_mol": [{"product": "CO/C([O-])=C/[S+](C)OC=N", "barrier": 43.7, "reaction_energy": 7.6, "error": 0.7, "type": "addition"}, {"product": "CO/C([O-])=C\\[S+](C)OC=N", "barrier": 43.8, "reaction_energy": 10.4, "error": 0.8, "type": "addition"}, {"product": "[CH2-][S+](CC(=O)OC)OC=N", "barrier": 53.2, "reaction_energy": 16.2, "error": 0.7, "type": "addition"}]}